Calculated reaction energies (gas phase, electronic energies; relative to separate molecules; machine-learned potential, ±3 kJ/mol)

From CCSSC#N.S=C1CCS1

| product | reaction energy (kJ/mol) | kind |
|---|---|---|
| CCSSC(=N)SC1=CCS1 | -7 | addition |
| CCSSC1=NC(=S)CCS1 | -109 |  |